Calculated reaction path (gas phase, no zero-point energy; ±0.8 kcal/mol)

NC(Cl)c1ccccc1 → Cl.N=Cc1ccccc1 (loss of hydrogen chloride)

Start (Å)
C 0.96 -0.54 0.93
C 2.21 -0.19 0.43
C 2.31 0.61 -0.70
C 1.16 1.07 -1.32
C -0.09 0.73 -0.82
C -0.20 -0.08 0.31
C -1.56 -0.40 0.88
Cl -1.59 -2.16 1.46
N -2.62 -0.13 -0.02
H 0.89 -1.18 1.80
H 3.10 -0.55 0.93
H 3.29 0.87 -1.09
H 1.23 1.70 -2.20
H -0.98 1.11 -1.29
H -1.73 0.14 1.80
H -2.54 -0.69 -0.86
H -3.51 -0.30 0.40

Saddle point (Å), 21.2 kcal/mol above the start
C 0.95 -0.29 0.97
C 2.21 -0.05 0.45
C 2.35 0.60 -0.77
C 1.22 1.00 -1.49
C -0.04 0.75 -0.99
C -0.18 0.10 0.25
C -1.47 -0.21 0.83
Cl -2.26 -2.67 1.78
N -2.59 -0.18 0.18
H 0.82 -0.81 1.91
H 3.09 -0.37 1.00
H 3.33 0.79 -1.17
H 1.34 1.51 -2.43
H -0.91 1.08 -1.54
H -1.54 -0.48 1.87
H -2.62 -0.08 -0.82
H -3.36 -0.67 0.64

Product (Å), 6.2 kcal/mol from the start
C 1.17 -0.29 0.89
C 2.41 0.09 0.39
C 2.48 0.76 -0.83
C 1.32 1.05 -1.54
C 0.09 0.67 -1.04
C -0.00 -0.01 0.18
C -1.28 -0.46 0.74
Cl -4.47 -1.86 1.99
N -2.44 -0.43 0.20
H 1.10 -0.81 1.83
H 3.30 -0.14 0.95
H 3.45 1.06 -1.22
H 1.38 1.58 -2.47
H -0.81 0.91 -1.60
H -1.23 -0.89 1.74
H -2.43 -0.03 -0.73
H -3.70 -1.21 1.15

Changing bonds at start, saddle and product (Å; atoms numbered as listed): C7-Cl8 1.85, 2.75, 3.70; N9-H17 1.01, 1.02, 1.76; Cl8-H17 2.88, 2.55, 1.32


NCC(CC(=O)O)c1ccccc1 → CC(CN)c1ccccc1.O=C=O (loss of carbon dioxide)

Start (Å)
C -1.45 -0.28 -1.00
C -2.77 0.10 -1.21
C -3.36 1.06 -0.40
C -2.62 1.65 0.62
C -1.30 1.27 0.83
C -0.70 0.30 0.03
C 0.73 -0.13 0.28
C 1.66 0.22 -0.88
N 1.73 1.67 -1.05
C 0.79 -1.63 0.59
C 2.14 -2.06 1.10
O 2.95 -2.69 0.48
O 2.44 -1.65 2.36
H -1.00 -1.03 -1.64
H -3.34 -0.36 -2.00
H -4.39 1.35 -0.56
H -3.07 2.40 1.25
H -0.73 1.74 1.62
H 1.08 0.43 1.16
H 2.63 -0.25 -0.72
H 1.24 -0.21 -1.80
H 2.29 2.08 -0.31
H 2.19 1.90 -1.92
H 0.58 -2.21 -0.31
H 0.03 -1.88 1.33
H 1.69 -1.18 2.74

Saddle point (Å), 73.0 kcal/mol above the start
C -1.42 -0.22 -0.92
C -2.73 0.17 -1.19
C -3.33 1.16 -0.42
C -2.62 1.76 0.61
C -1.31 1.37 0.87
C -0.70 0.38 0.11
C 0.72 -0.06 0.40
C 1.66 0.21 -0.78
N 1.60 1.62 -1.14
C 0.72 -1.52 0.84
C 2.47 -2.28 0.97
O 2.95 -2.56 -0.06
O 2.69 -2.29 2.21
H -0.97 -0.99 -1.53
H -3.28 -0.30 -1.99
H -4.35 1.47 -0.63
H -3.07 2.54 1.21
H -0.75 1.85 1.67
H 1.08 0.54 1.24
H 2.66 -0.14 -0.53
H 1.33 -0.38 -1.64
H 2.01 2.18 -0.42
H 2.14 1.78 -1.98
H 0.39 -2.22 0.08
H 0.00 -1.64 1.68
H 1.51 -1.82 1.91

Product (Å), -12.2 kcal/mol from the start
C -1.29 -0.17 -0.89
C -2.49 0.20 -1.49
C -3.22 1.27 -0.98
C -2.74 1.96 0.12
C -1.54 1.59 0.71
C -0.80 0.52 0.22
C 0.49 0.09 0.88
C 1.69 0.21 -0.06
N 1.91 1.60 -0.45
C 0.39 -1.33 1.43
C 2.85 -3.12 -0.32
O 2.24 -3.08 -1.31
O 3.46 -3.16 0.66
H -0.73 -1.00 -1.30
H -2.85 -0.35 -2.35
H -4.16 1.55 -1.44
H -3.30 2.80 0.53
H -1.17 2.13 1.57
H 0.67 0.77 1.72
H 2.56 -0.24 0.43
H 1.49 -0.37 -0.97
H 2.24 2.14 0.34
H 2.62 1.66 -1.16
H 0.27 -2.05 0.62
H -0.47 -1.43 2.09
H 1.29 -1.60 1.99

Changing bonds at start, saddle and product (Å; atoms numbered as listed): C10-C11 1.51, 1.91, 3.51; O13-H26 0.96, 1.31, 2.98; C10-H26 2.37, 1.36, 1.09